Isomers, calculated energies in kcal/mol (electronic energies, gas phase; best shapes found; from a machine-learned potential, ±0.6 kcal/mol)

BOC1(C)C=C(Br)C(=O)N1 < C[BH2-]OC1=[NH+]C(=O)C(Br)=C1 < C[BH2-]/[O+]=C1/C=C(Br)C(O)=N1
0, 21, 47

---

CC1(Cl)CCCC1=O < CC1(C(=O)Cl)CCC1 < CC(=C=O)CCCCl
0, 15, 25

---

CC(=O)/[O+]=C/CC(C)(C)C < CC(=O)OC(C)C[C+](C)C < C=C(O)/[O+]=C/CC(C)(C)C
0, 3, 20

---

CC(C)C(=N)OC(C)(C)Cl < CC(=N)C(C)OC(C)(C)Cl < CC(C)(Cl)OC(C)(C)C=N < CC(C)(Cl)OC1NC1(C)C
0, 5, 14, 20

---

C=[N+]1CC(C)[BH-]1F < CC1BN(CF)C1 < BN(CF)CC=C < CC1[BH2-][N+](CF)=C1 < BC(C)C/N=C/F
0, 18, 22, 42, 49

---

CC1C=CC(=S)C1 < CC1=CC=C(S)C1 < CC1C=CC(S)=C1 < SC1=C[C@@H]2C[C@@H]2C1 < CC(C)=CC=C=S < C=C/C=C\C(=C)S < C=C1SC1/C=C/C < CC1C=C=C(S)C1
0, 4, 7, 16, 22, 25, 30, 64

---

C/C(=N/C1=NC1)S/C(C)=C/Br ≈ CC(=S)C(Br)/C(C)=N\C1=NC1 < CC(=S)/N=C1/CN1/C(C)=C/Br
0, 0, 2

---

CNC(=O)SC(=O)CCl < CNC(=O)SC(Cl)C=O < CNC(=O)S/C(Cl)=C\O < C/N=C(/O)SC(Cl)C=O
0, 8, 11, 25

---

CO/C(N)=C1\O[SiH2]ONC1=S < COC(=N)C1=C(S)NO[SiH2]O1 < C[OH+]C(=N)C1=C([S-])NO[SiH2]O1
0, 7, 45

---

CN1COC(O)(Cl)C1=C=C=O < CN(CO)C(=C=C=O)C(=O)Cl < C=[N+](C)C(=C=C([O-])O)C(=O)Cl
0, 1, 22